Easiest reactions found, calculated (electronic energies, gas phase; products apart; machine-learned potential, ±0.7 kcal/mol)

product, barrier, reaction energy (kcal/mol)

**O[C@H]1O[C@@](O)(F)O[C@@]1(F)Cl**
F.O=C1O[C@H](O)[C@](F)(Cl)O1	29	0  (loss of hydrogen fluoride)
O=C(F)O[C@H](O)[C@](O)(F)Cl	37	-5
O=C(F)OC(F)(Cl)C(O)O	48	2